Hydrogen shift, carried by another molecule: 10 computed examples (electronic energies, gas phase; reactants and products apart; closed-shell steps only; from a machine-learned potential)

reaction energy, barrier in kJ/mol
N=CO.c1c[nH]cn1 | NC=O.c1c[nH]cn1 | -45 ± 2 | 89 ± 2
C=CO.CN(C)C=N | CC=O.CN(C)C=N | -39 ± 2 | 91 ± 2
C=CO.CP(C)C=N | CC=O.CP(C)C=N | -39 ± 2 | 118 ± 2
CC(=C=N)C#N.Cl[C@@H]1CO[C@H]1Br | CC(C#N)C#N.Cl[C@@H]1CO[C@H]1Br | -78 ± 4 | 137 ± 4
C/C(C=O)=C\N.ClC1=CNCN1 | CC(C=N)C=O.ClC1=CNCN1 | 40 ± 4 | 140 ± 4
CS.N=CS | CS.NC=S | -46 ± 1 | 171 ± 2
N=CC(N)=O.c1cc[nH]c1 | C1=CCN=C1.N=CC(N)=O | 62 ± 3 | 176 ± 3
C#[N+][O-].COC(=O)C=N | COC(=O)C=N.[C-]#[N+]O | 61 ± 3 | 227 ± 3
C#[N+][O-].N=Cc1ccccc1 | N=Cc1ccccc1.[C-]#[N+]O | 61 ± 3 | 290 ± 3
C=CC=C.N=CC1CCC1 | C=CC=C.NC=C1CCC1 | 13 ± 3 | 322 ± 3